Calculated reactions (gas phase, electronic energies; relative to separate molecules; closed-shell steps only; from a machine-learned potential)

reaction, barrier (kcal/mol)
COC(F)C=N.N=CC1(Cl)CO1 -> CC(=O)C=N.COC(F)(Cl)C=N | 67.0 ± 0.8
CC/C(C)=C(/C)C(C)S -> C/C=C(C)/C(C)=C/C.S | 48.7 ± 0.6
CC/C(C)=C(/C)C(C)S -> C/C=C(C)\C(C)=C/C.S | 64.3 ± 2.1
C=CC(O)(Cl)/C=N\OC -> C=CC(=O)/C=N\OC.Cl | 33.3 ± 0.6
C=CC(O)(Cl)/C=N\OC -> C#N.C=CC(=O)Cl.CO | 44.6 ± 0.6
C=CC(O)(Cl)/C=N\OC -> C=C=C(O)/C=N\OC.Cl | 49.5 ± 0.7
C=CC(O)(Cl)/C=N\OC -> C=CC(O)(Cl)C=N.C=O | 58.9 ± 0.7
C=CC(O)(Cl)/C=N\OC -> CC[C@@H]1[C@H](N=O)[C@@]1(O)Cl | 83.6 ± 0.7
C[C@@H]1[C@@H]2C[C@@H]2N1C -> CC1CC[C]N1C | 51.2 ± 0.5
CO/C=N/S.ClC1=NSCC1 -> CO[C@@H](N=S)N1SCC[C@@H]1Cl | 35.5 ± 2.1
CO/C=N/S.ClC1=NSCC1 -> CO/C=N/SC1=NSCC1.Cl | 37.1 ± 0.8
CO/C=N/S.ClC1=NSCC1 -> COC(NS)N1SCC=C1Cl | 40.6 ± 0.8
CO/C=N/S.ClC1=NSCC1 -> CN1SCCC1(Cl)N(S)C=O | 69.4 ± 0.8
CON1CCC1(O)C=O -> C=O.O=CC1(O)CCN1 | 58.2 ± 2.1
CON1CCC1(O)C=O -> CCN(OC)C(=O)C=O | 82.1 ± 0.6
CSC#CCN.O=NC[SiH3] -> CS/C=C(\CN)O/N=C\[SiH3] | 27.1 ± 0.7
CSC#CCN.O=NC[SiH3] -> C=NO/C(SC)=C(\[SiH3])CN | 33.9 ± 0.7
C#CC(O)(S)/C=C/C -> C#CC(=S)/C=C/C.O | 40.2 ± 0.6
C#CC(O)(S)/C=C/C -> C#CC(=O)/C=C/C.S | 40.8 ± 0.6
C#CC(O)(S)/C=C/C -> C=C1SC1(O)/C=C/C | 59.1 ± 0.6
C#CC(O)(S)/C=C/C -> C#C.C/C=C/C(O)=S | 67.2 ± 0.6
C#CC(O)(S)/C=C/C -> C=C1OC1(S)/C=C/C | 77.1 ± 0.6